Addition, calculated barrier (gas phase, no zero-point energy; relative to separate molecules; closed-shell steps only; machine-learned potential)

(barrier; kcal/mol)
C=CO.O=C(F)Cc1cccs1>>O=CCC1CC=C(CC(=O)F)S1  38.5 ± 0.8
CS(=O)CC(=O)F.O=[O+][O-]>>O=C(F)CS(=O)COOO  29.1 ± 2.1
C=P.COCC(=O)F>>C=POC(F)COC  46.6 ± 0.6
C=C1CCC1P.CC(O)C#N>>C=C1CC[C@H]1PC(=N)[C@H](C)O  50.1 ± 0.8
O=C(F)C[SiH3].c1ccncc1>>F/C(=C/[SiH3])OC1C=CN=CC1  60.2 ± 0.8
C=CN(C)C.CC(=O)F>>C=C(F)OC(C)N(C)C  29.7 ± 0.6
COCCC(=O)F.O>>COCCC(O)(O)F  44.1 ± 0.6
CS/C(C)=C\O.OCPS>>CS[C@H](C)[C@H](O)P(S)CO  43.5 ± 2.1
C=C/C=C/OC.O=C(F)CCF>>C=C=C[C@H](OC)[C@@](O)(F)CCF  56.2 ± 0.8
O=C(F)CCF.c1c[nH]cn1>>O[C@](F)(CCF)[C@H]1C=NC=N1  48.0 ± 0.8
CC(=O)NCC(=O)F.[SiH4]>>CC(=O)NCC(F)O[SiH3]  38.2 ± 0.6
F.O=C(F)CC(F)F>>OC(F)(F)CC(F)F  38.6 ± 0.6
CC(=O)CCC(=O)F.F>>CC(O)(F)CCC(=O)F  37.4 ± 0.6
CO.O=C(F)CC1CC1>>COC(O)(F)CC1CC1  34.9 ± 0.6
O=C(F)CO.O=CO>>O/C=C(\F)OC(O)O  46.2 ± 0.6